Computed reactions, easiest found (gas phase, electronic energies; relative to separate molecules; products apart, ions in contact; from a machine-learned potential)

From CC1=CC1.CNC
  C[NH+](C)C1(C)[CH-]C1   activation energy 23.7 ± 0.5 kcal/mol, ΔE = +19.9 ± 0.5 kcal/mol  (addition)
  [CH2-]/C=C(/C)[NH+](C)C   activation energy 38.1 ± 0.5 kcal/mol, ΔE = -1.6 ± 0.5 kcal/mol

From CNC.SC1=CC1
  C[NH2+]C.[S-]C1=CC1   activation energy 5.4 ± 0.5 kcal/mol, ΔE = -2.0 ± 0.5 kcal/mol  (hydrogen transfer between molecules)
  [CH2-]/C(S)=C\[NH+](C)C   activation energy 37.0 ± 2.1 kcal/mol, ΔE = -7.0 ± 0.5 kcal/mol

From CBC.COCC1=CC1
  CB[C@@]1(COC)C[C@H]1C   activation energy 8.8 ± 0.6 kcal/mol, ΔE = -52.3 ± 0.6 kcal/mol
  COCC1=C(B(C)C)C1.[H][H]   activation energy 21.7 ± 0.6 kcal/mol, ΔE = -7.5 ± 0.6 kcal/mol
  C=C(COC)CB(C)C   activation energy 26.3 ± 0.7 kcal/mol, ΔE = -70.3 ± 0.6 kcal/mol

From CBC.[SiH3]C1=CC1
  CB(C)[C@@H]1C[C@H]1[SiH3]   activation energy -1.6 ± 0.5 kcal/mol, ΔE = -59.7 ± 0.5 kcal/mol  (addition)
  CB[C@@]1([SiH3])C[C@H]1C   activation energy 7.5 ± 0.5 kcal/mol, ΔE = -47.8 ± 0.5 kcal/mol
  CB(C)C1=CC1.[SiH4]   activation energy 11.3 ± 0.5 kcal/mol, ΔE = -4.8 ± 0.5 kcal/mol
  CB/C(C)=C\C[SiH3]   activation energy 20.8 ± 0.5 kcal/mol, ΔE = -54.2 ± 0.5 kcal/mol
  CB(C)C1C=C1[SiH3].[H][H]   activation energy 24.2 ± 0.5 kcal/mol, ΔE = -1.5 ± 0.5 kcal/mol